Addition: 15 computed examples (electronic energies, gas phase; relative to separate molecules; closed-shell steps only; from a machine-learned potential)

(barrier; kcal/mol)
CC(=O)C1=CCC1.CN>>CNC1(C(C)=O)CCC1  49.4 ± 0.6
Nc1ccccc1.[SiH3]C1=CCC1>>N=C1C=CC=CC1C1([SiH3])CCC1  39.0 ± 0.8
C1=CCC1.P>>PC1CCC1  45.0 ± 0.4
FC(F)C1=CCC1.c1c[nH]cn1>>FC(F)(C1=CCC1)C1C=NCN1  69.2 ± 0.8
C/C=C(\F)S.O/C(S)=C(\F)Cl>>C[C@H](C(F)=S)[C@@](F)(Cl)[C@@H](O)S  26.9 ± 0.8
C1=C(C2CO2)CC1.CNC>>CN(C)C1(C2CO2)CCC1  43.9 ± 0.7
C#CCC1=CCC1.C=CO>>O=CC/C=C/CC1=CCC1  29.7 ± 0.4
C=C(C)C(S)S.CNC=C1CC1>>C=C(CC(NC)C1CC1)C(S)S  31.6 ± 0.9
ClC1=CCC1.Nc1ccccc1>>N[C@H]1C=CC=C[C@@H]1[C@@]1(Cl)C=CC1  54.8 ± 0.9
FC(F)C1=CCC1.c1ccncc1>>FC(F)(C1=CCC1)C1C=CCN=C1  74.1 ± 1.0
CC#CC1=CCC1.NO>>CC(=C=C1CCC1)ON  55.8 ± 0.6
C#CC1=CCC1.CBC>>CB(C)C=C=C1CCC1  31.5 ± 0.6
CBC.O=CC1=CCC1>>CBCC1CC/C1=C/O  39.6 ± 0.6
CN.FC1=CCC1>>NCC1(F)CCC1  59.6 ± 2.1
ClC1=CCC1.c1c[nH]cn1>>Cl[C@H]1CC[C@@H]1[C@@H]1C=NC=N1  49.6 ± 0.7